Substituent effects on [R]C1C=CCOO1, calculated (gas phase, electronic energies; closed-shell steps only; lowest routes found)

R = trifluoromethyl: FC(F)(F)C1C=CCOO1 → O=CC/C=C(\O)C(F)(F)F

barrier, kJ/mol
COc1ccc(C2C=CCOO2)cc1 → COc1ccc(/C(O)=C/CC=O)cc1: 210 ± 2
CCC1C=CCOO1 → CC/C(O)=C/CC=O: 220 ± 1
C=C(C)C1C=CCOO1 → C=C(C)/C(O)=C/CC=O: 220 ± 2
CP(C)C1C=CCOO1 → CP(C)/C(O)=C/CC=O: 224 ± 3
OCC1C=CCOO1 → O=CC/C=C(\O)CO: 225 ± 1
C1=CC(Cc2ccccc2)OOC1 → O=CC/C=C(\O)Cc1ccccc1: 225 ± 2
COCC1C=CCOO1 → COC/C(O)=C/CC=O: 225 ± 2
C#CCC1C=CCOO1 → C#CC/C(O)=C/CC=O: 227 ± 2
NCC1C=CCOO1 → NC/C(O)=C/CC=O: 229 ± 2
C=CC1C=CCOO1 → C=C/C(O)=C/CC=O: 229 ± 1
ClCC1C=CCOO1 → O=CC/C=C(\O)CCl: 231 ± 2
O=C(O)CC1C=CCOO1 → O=CC/C=C(\O)CC(=O)O: 235 ± 2
FC(F)C1C=CCOO1 → O=CC/C=C(\O)C(F)F: 237 ± 3
FC(F)(F)C1C=CCOO1 → O=CC/C=C(\O)C(F)(F)F: 240 ± 3